Easiest reactions found, calculated (electronic energies, gas phase; products apart, ions in contact; closed-shell steps only; from a machine-learned potential)

From CC(COC(F)(F)F)OC(=O)CCN

| product | reaction energy (kJ/mol) | barrier (kJ/mol) |
|---|---|---|
| C=CCOC(F)(F)F.NCCC(=O)O | 76 ± 4 | 233 ± 4 |
| C/C=C/OC(F)(F)F.NCCC(=O)O | 67 ± 4 | 236 ± 4 |
| CC(COC(F)(F)F)NCCC(=O)O | -9 ± 4 | 349 ± 4 |

* * *

From C[C@H]1C(=O)[C@H](C)C1=C=C=C=O

| product | reaction energy (kJ/mol) | barrier (kJ/mol) |
|---|---|---|
| C/C(C=O)=C1\C(=C=C=O)C1C | 67 ± 2 | 258 ± 9 |
| CC1=C(O)C(C)C1=C=C=C=O | 40 ± 2 | 306 ± 2 |

* * *

From CP[C@H](Cl)N(C)[C@H](C)O

| product | reaction energy (kJ/mol) | barrier (kJ/mol) |
|---|---|---|
| C/P=C\N(C)C(C)O.Cl | 79 ± 3 | 117 ± 3 |
| C.CPC(Cl)N(C)C=O | -5 ± 3 | 339 ± 3 |

* * *

From C=C(C)OC#CC=O

| product | reaction energy (kJ/mol) | barrier (kJ/mol) |
|---|---|---|
| C#CC.O=C=CC=O | -24 ± 2 | 161 ± 1 |
| CC1=[O+][C-]=C(C=O)C1 | 34 ± 1 | 172 ± 1 |
| C=C=C.O=C=CC=O | -18 ± 2 | 174 ± 2 |
| C=C1CC(C=O)[C]O1 | 13 ± 1 | 243 ± 1 |
| C#CC(=O)OC(=C)C | -90 ± 1 | 283 ± 1 |

* * *

From CCC1(C)OCNO1

| product | reaction energy (kJ/mol) | barrier (kJ/mol) |
|---|---|---|
| C=C(CC)ONCO | 66 ± 2 | 256 ± 3 |
| C=C(CC)OCNO | 71 ± 2 | 282 ± 2 |
| C/C=C(\C)ONCO | 68 ± 2 | 284 ± 2 |

* * *

From O=C(F)C#C[C@]12C[C@H]1O2

| product | reaction energy (kJ/mol) | barrier (kJ/mol) |
|---|---|---|
| C=CC(=O)C#CC(=O)F | -226 ± 3 | 96 ± 3 |
| OC(F)=C=C1[C@]23C[C@]12O3 | 186 ± 3 | 268 ± 3 |

* * *

From CNP(N)CC(C)(O)[SiH2]C

| product | reaction energy (kJ/mol) | barrier (kJ/mol) |
|---|---|---|
| C=PN.CN.C[SiH2]C(C)=O | 199 ± 3 | 204 ± 3 |
| CNP(N)C[C@H](C)[Si@@H](C)O | -174 ± 3 | 220 ± 3 |
| C/N=P/CC(C)(O)[SiH2]C.N | 133 ± 3 | 221 ± 3 |
| CN/P=C/C(C)(O)[SiH2]C.N | 123 ± 3 | 265 ± 3 |
| C/N=P\N.C[SiH2]C(C)(C)O | 84 ± 3 | 325 ± 3 |
| CNP(C)N.C[SiH2]C(C)=O | 65 ± 3 | 376 ± 3 |

* * *

From C=CCCC1C=CCB1C

| product | reaction energy (kJ/mol) | barrier (kJ/mol) |
|---|---|---|
| C=CC/C=C/C=C\CBC | 84 ± 3 | 116 ± 3 |

* * *

From COC(=O)CC(=O)OC(C)CCN

| product | reaction energy (kJ/mol) | barrier (kJ/mol) |
|---|---|---|
| C/C=C/CN.COC(=O)CC(=O)O | 67 ± 4 | 205 ± 4 |
| C=CCCN.COC(=O)CC(=O)O | 73 ± 4 | 210 ± 4 |
| CC(O)CCN.COC(=O)C=C=O | 144 ± 4 | 291 ± 4 |

* * *

From CC(C)OC(=O)CS(C)(=O)=O

| product | reaction energy (kJ/mol) | barrier (kJ/mol) |
|---|---|---|
| C=CC.CS(=O)(=O)CC(=O)O | 87 ± 3 | 217 ± 3 |
| CC(C)OC(=O)C=S(C)(=O)O | 143 ± 3 | 235 ± 3 |
| CC(C)O/C(O)=C/S(C)(=O)=O | 64 ± 3 | 261 ± 3 |
| C=S(=O)(O)CC(=O)OC(C)C | 185 ± 3 | 280 ± 3 |
| C=S(C)(=O)OC(=O)OC(C)C | 192 ± 3 | 293 ± 3 |

* * *

From O=CSC(=O)SOC1CO1

| product | reaction energy (kJ/mol) | barrier (kJ/mol) |
|---|---|---|
| OC(=S)SOC1CO1.[C-]#[O+] | 10 ± 3 | 109 ± 3 |
| O=CCOSC(=O)SC=O | -67 ± 3 | 187 ± 3 |
| C=[O+]C=O.O=CSC(=O)[S-] | 132 ± 9 | 221 ± 9 |
| CC(=O)OSC(=O)SC=O | -177 ± 3 | 248 ± 9 |
| O=C1CO1.O=CSC(O)=S | -18 ± 3 | 332 ± 9 |

* * *

From C=CNCP(S)C(=C)OC

| product | reaction energy (kJ/mol) | barrier (kJ/mol) |
|---|---|---|
| C=CNCP1SC1(C)OC | -8 ± 3 | 169 ± 3 |
| C=C(OC)P(S)C/N=C/C | -23 ± 3 | 297 ± 3 |
| C=CN/C=P/C(=C)OC.S | 113 ± 3 | 301 ± 3 |
| C=CNP(S)CC(=C)OC | -62 ± 3 | 369 ± 9 |